Calculated reactions (gas phase, no zero-point energy; relative to separate molecules; products apart, ions in contact)

CC(=[CH2:1])[S:2][CH:3]=C=[C:4](F)Br>>CC([CH2:1][C:4](F)(Br)C#[CH:3])=[S:2]
broken S2-C3; formed C1-C4
ΔE -14 ± 3 kJ/mol, barrier 107 ± 3 kJ/mol

C[C:2](=[CH2:1])[S:3]C=[C:4]=C(F)Br>>C[C:2]#[CH:1].F/C(Br)=[CH:4]\C=[S:3]
broken C1-H5, C2-S3; formed C4-H5
ΔE 69 ± 3 kJ/mol, barrier 228 ± 3 kJ/mol

---

COCP(C)[NH2:1].C[O:2][C:3](=O)CS>>COCP(C)[NH:1][C:3](=O)CS.C[OH:2]
broken N1-H4, O2-C3; formed N1-C3, H4-O2
ΔE 7 ± 4 kJ/mol, barrier 182 ± 4 kJ/mol

COCP(C)[NH2:1].CO[C:2](=O)[CH2:3]S>>COCP(C)[NH:1][C:2](=O)OC.S[CH3:3]
broken N1-H4, C2-C3; formed N1-C2, H4-C3
ΔE -31 ± 4 kJ/mol, barrier 314 ± 4 kJ/mol

---

C[CH2:4][CH2:3][S:2]C(O)=[CH2:1]>>C[CH:4]=[CH2:3].OC([CH3:1])=[S:2]
broken S2-C3, C4-H5; formed C1-H5
ΔE 27 ± 2 kJ/mol, barrier 170 ± 2 kJ/mol

C=[C:1]([OH:2])[S:3]CCC>>C=[C:1]=[O:2].CCC[SH:3]
broken C1-S3, O2-H4; formed S3-H4
ΔE 61 ± 2 kJ/mol, barrier 196 ± 2 kJ/mol

CCCSC(=[CH2:1])[OH:2]>>CCCSC([CH3:1])=[O:2]
broken O2-H3; formed C1-H3
ΔE -89 ± 2 kJ/mol, barrier 205 ± 2 kJ/mol

CC[CH2:3][S:2]C(O)=[CH2:1]>>CC[CH2:3][CH2:1]C(O)=[S:2]
broken S2-C3; formed C1-C3
ΔE -69 ± 2 kJ/mol, barrier 295 ± 9 kJ/mol

C=C(O)[S:1][CH2:2][CH2:3]C>>C=C(O)[SH:1].C[CH:3]=[CH2:2]
broken S1-C2, C3-H4; formed S1-H4
ΔE 100 ± 2 kJ/mol, barrier 305 ± 2 kJ/mol

---

CCCC[C:1](N)(N)[Cl:2]>>CCCC[C:1](N)=[NH2+].[Cl-:2]
broken C1-Cl2
ΔE -47 ± 2 kJ/mol, barrier 25 ± 2 kJ/mol

CCC[CH2:1][C:2](N)(Cl)[NH2:3]>>CCC/[CH:1]=[C:2](\N)Cl.[NH3:3]
broken C1-H4, C2-N3; formed N3-H4
ΔE 92 ± 2 kJ/mol, barrier 355 ± 2 kJ/mol

---

CC/C(C)=C(\Cl)C[CH:1]([NH2:2])[OH:3]>>CC/C(C)=C(\Cl)C[CH:1]=[O:3].[NH3:2]
broken C1-N2, O3-H4; formed N2-H4
ΔE 54 ± 3 kJ/mol, barrier 181 ± 3 kJ/mol

CC/[C:1](C)=C(\Cl)[CH2:2][CH:3](O)[NH2:4]>>CC[CH:1](C)C(Cl)=[CH2:2].O[CH:3]=[NH:4]
broken C2-C3, N4-H5; formed C1-H5
ΔE 56 ± 3 kJ/mol, barrier 225 ± 3 kJ/mol

CC/C(C)=C(\Cl)C[CH:1]([NH2:2])[OH:3]>>CC/C(C)=C(\Cl)C[CH:1]=[NH:2].[OH2:3]
broken C1-O3, N2-H4; formed O3-H4
ΔE 61 ± 3 kJ/mol, barrier 237 ± 3 kJ/mol

CC/C(C)=C(\Cl)[CH2:1][CH:2](N)[OH:3]>>CC/C(C)=C(Cl)/[CH:1]=[CH:2]/N.[OH2:3]
broken C1-H4, C2-O3; formed O3-H4
ΔE 51 ± 3 kJ/mol, barrier 249 ± 3 kJ/mol

CC/C(C)=C(\Cl)[CH2:1][CH:2](O)[NH2:3]>>CC/C(C)=C(Cl)/[CH:1]=[CH:2]/O.[NH3:3]
broken C1-H4, C2-N3; formed N3-H4
ΔE 72 ± 3 kJ/mol, barrier 272 ± 3 kJ/mol

CC/C(C)=C(\Cl)[CH2:1][CH:2](N)[OH:3]>>CC/C(C)=C(\Cl)[CH3:1].N[CH:2]=[O:3]
broken C1-C2, O3-H4; formed C1-H4
ΔE 4 ± 3 kJ/mol, barrier 298 ± 3 kJ/mol

---

O=C(Cl)[C@H]1C[N:3]2[C@H:2]([NH2:1])[C@@:4]12[Cl:5]>>O=C(Cl)C1C[N:3]=[C:4]1[CH:2]=[NH:1].[ClH:5]
broken N1-H6, C2-N3, C4-Cl5; formed Cl5-H6
ΔE -4 ± 3 kJ/mol, barrier 93 ± 3 kJ/mol

N[C@H:1]1N2C[C@H](C(=O)Cl)[C@@:2]21Cl>>N/[CH:1]=[N+]1/CC(C(=O)Cl)[C-:2]1Cl
broken C1-C2
ΔE 71 ± 3 kJ/mol, barrier 176 ± 3 kJ/mol